Easiest reactions found, calculated (gas phase, electronic energies; machine-learned potential, ±0.6 kcal/mol)

C[SiH2][C@H]1C=N[C@@]1(C)S
→ C[SiH2]/C=C/N=C(/C)S: barrier 37.1 kcal/mol; ΔE = -12.7 kcal/mol  (ring opening)
→ C[SiH2]C/C=N\C(C)=S: barrier 63.1 kcal/mol; ΔE = -15.2 kcal/mol